Computed reactions and their energies (gas phase, no zero-point energy; relative to separate molecules; from a machine-learned potential, ±0.8 kcal/mol)

# CBC.SCc1ccc(Cl)cc1

| product | reaction energy (kcal/mol) |
|---|---|
| CB(C)[C@H]1C=C(Cl)C=C[C@@H]1CS | +3.5 |
| CB(C)C1C=C(Cl)CC=C1CS | -1.3 |
| C[BH-]1CC2C=C(Cl)CC=C2C[SH+]1 | +0.8 |
| CBCC1C=C(Cl)CC=C1CS | +10.0 |
| CBC[C@@]1(CS)C=C[C@H](Cl)C=C1 | +12.8 |